Calculated barriers (gas phase, electronic energies; relative to separate molecules; closed-shell steps only; machine-learned potential)

Br[C:2]1=[CH:3]ONC1.COC(Cl)O[NH2:1] → CO[C@H](Cl)O[NH:1][C@H:3]1ONC[C@@H:2]1Br (addition): broken N1–H4; formed N1–C3, H4–C2; barrier 1.90 ± 0.04 eV

Br[C:2]1=[CH:3]ONC1.COC(Cl)O[NH2:1] → CO[C@H](Cl)O[NH:1][C@@H:3]1ONC[C@H:2]1Br (addition): broken N1–H4; formed N1–C3, H4–C2; barrier 2.25 ± 0.04 eV

Br[C:3]1=[CH:4]ONC1.COC(Cl)[O:1][NH2:2] → CO[C@H](Cl)[O:1][C@@H:4]1ONC[C@:3]1(Br)[NH2:2] (two become one): broken O1–N2; formed O1–C4, N2–C3; barrier 2.29 ± 0.09 eV

Br[C:2]1=[CH:3]ONC1.COC(Cl)O[NH2:1] → CO[C@@H](Cl)O[NH:1][C@@:2]1(Br)CNO[CH2:3]1 (addition): broken N1–H4; formed N1–C2, H4–C3; barrier 2.60 ± 0.04 eV


C(=[S:1])[CH2:2]C1CN1.N1=C2S[C:4]2=[CH:3]O1 → C(/[S:1][C@H:3]1ON=C2S[C@@H:4]21)=[CH:2]\[C@@H]1CN1 (addition): broken C2–H5; formed S1–C3, H5–C4; barrier 1.09 ± 0.04 eV


C=CB(C)[C:1](=C=C(C)[OH:3])[F:2] → C=CB(C)[C:1]#CC(C)=[O:3].[FH:2] (loss of hydrogen fluoride): broken C1–F2, O3–H4; formed F2–H4; barrier 1.40 ± 0.03 eV

C=CB(C)C(F)=[C:1]=C(C)[OH:2] → C=CB(C)/C(F)=[CH:1]\C(C)=[O:2] ([1,3] hydrogen shift): broken O2–H3; formed C1–H3; barrier 1.98 ± 0.03 eV